Loss of ketene, calculated (electronic energies, gas phase; products apart; closed-shell steps only; machine-learned potential)

(reaction energy, barrier; kcal/mol)
- C=CO[SiH2]C → C=C=O.C[SiH3]: 43.5 ± 0.4, 73.5 ± 0.4
- CON(C(C)=O)C(=O)O → C=C=O.CONC(=O)O: 32.5 ± 0.6, 73.1 ± 0.6
- CSN(C(C)=O)C(=O)O → C=C=O.CSN=C(O)O: 46.9 ± 0.6, 49.0 ± 0.6
- C=C(OC)OCC(C)C → C=C=O.COCC(C)C: 13.7 ± 0.4, 73.3 ± 0.4
- C=C(O)N1CCN=NC1 → C1CNCN=N1.C=C=O: 16.9 ± 0.6, 36.9 ± 0.6
- CSN(OC(C)=O)C(=O)O → C=C=O.CS[N+]([O-])=C(O)O: 57.9 ± 0.7, 57.2 ± 0.7
- C=C(O)[C@H](C)[C@@H](F)CC → C=C=O.CCC(F)CC: 16.7 ± 0.6, 93.7 ± 0.6
- C#CO/C(CCO)=C(\N)OC → C=C=O.COC(N)=C=CCO: -3.0 ± 0.8, 46.1 ± 0.8
- CC(=O)ON(C(C)=O)C(=O)O → C=C=O.CC(=O)ON=C(O)O: 49.0 ± 0.8, 54.0 ± 0.8
- CC(=O)ON(C(C)=O)C(=O)O → C=C=O.CC(=O)N(O)C(=O)O: 38.7 ± 0.8, 63.4 ± 0.8
- C=C(O)C(C)(CC)N(C)C → C=C=O.CCC(C)N(C)C: 17.7 ± 0.7, 94.6 ± 0.7
- CC(=O)ON(CN)C(=O)O → C=C=O.NC[N+]([O-])=C(O)O: 55.6 ± 0.7, 56.8 ± 0.7